Isomers by computed energy, kcal/mol (electronic energies, gas phase; best shapes found)

| isomer | energy |
|---|---|
| CC1=CC=C(C)C1=S | 0.0 |
| C=C1C=CC(C)C1=S | 1.4 ± 0.6 |
| C=C1C=CC(C)=C1S | 1.5 ± 0.6 |
| CC1=C2SC2(C)C=C1 | 37.5 ± 0.6 |
| CC1=C=CC(C)=C1S | 67.4 ± 2.1 |

| isomer | energy |
|---|---|
| COC1BCCN=C1C | 0.0 |
| C=C1NCCBC1OC | 8.1 ± 0.6 |
| CO[C@@H]1B2CCN2[C@H]1C | 22.3 ± 0.6 |

| isomer | energy |
|---|---|
| C=C(PO)C(C)(C)CC | 0.0 |
| CCC(C)(C)/C(C)=[PH+]/[O-] | 3.4 ± 0.6 |
| CCC(C)(C)C1(C)OP1 | 8.2 ± 0.6 |

| isomer | energy |
|---|---|
| N=C(O)NC=C=C=S | 0.0 |
| N=CC#CSC(N)=O | 0.3 ± 0.6 |
| N=CC#CSC(=N)O | 15.6 ± 0.6 |

| isomer | energy |
|---|---|
| C=C(C)C=C=C(S)C(=O)F | 0.0 |
| C=C(C)C#C/C(S)=C(\O)F | 20.9 ± 0.7 |
| C=C(C)C#C[C@@H]1S[C@@]1(O)F | 25.5 ± 0.7 |
| CC(C)=C=C1S/C1=C(/O)F | 41.3 ± 0.7 |
| CC1=C=C=C(S)C(O)(F)C1 | 47.8 ± 0.7 |
| C=C(C)C=C=C([S-])C(=[OH+])F | 48.5 ± 2.1 |

| isomer | energy |
|---|---|
| CC(C)(F)C1=NCOC1 | 0.0 |
| CC(C)(F)C1=COCN1 | 9.6 ± 0.6 |
| C=NC(C=O)C(C)(C)F | 9.9 ± 0.6 |

| isomer | energy |
|---|---|
| CCCC(C)(C)C(N)=O | 0.0 |
| CCCC(C)(C)C(=N)O | 10.6 ± 0.6 |
| CC1(C)CCCC1(N)O | 13.2 ± 0.6 |

| isomer | energy |
|---|---|
| C=CC=C=PCC | 0.0 |
| CCP1#CC=CC1 | 24.6 ± 0.5 |
| CCP1C=C=CC1 | 27.3 ± 0.5 |

| isomer | energy |
|---|---|
| CS(=O)(=O)C(Cl)CO | 0.0 |
| C=S(=O)(O)C(Cl)CO | 45.8 ± 0.6 |
| CS(=O)(O)=C(Cl)CO | 46.7 ± 0.6 |

| isomer | energy |
|---|---|
| C[C@@H](N)[C@](C)(C#N)OC=O | 0.0 |
| C[C@H]1N[C@@H](O)O[C@@]1(C)C#N | 0.3 ± 0.7 |
| C[C@H]1NC(=N)[C@]1(C)OC=O | 8.2 ± 0.7 |
| CC(=C=NOC=O)C(C)N | 58.6 ± 0.7 |